Isomers by computed energy, kJ/mol (gas phase, no zero-point energy; best shapes found; machine-learned potential)

C[C@@H]1N=CC[C@@](C)(F)[C@@H]1Cl  0
C[C@@H]1N=CCC[C@@H](F)[C@@H]1Cl  33 ± 3
C=CN[C@@H](C)[C@@H](Cl)C(=C)F  120 ± 3

CC1=CCOCC1O  0
C=C[C@@H](C)[C@H](O)C=O  14 ± 1
C=C(O)/C(C)=C\CO  41 ± 1
COC/C=C(/C)C=O  56 ± 1
C/C=C/COCC=O  69 ± 1

F[B-](F)(F)[NH+]1CCC2CC21  0
C/C(=[NH+]/[B-](F)(F)F)C1CC1  12 ± 3
F[B-](F)(F)/[NH+]=C/CC1CC1  38 ± 3
F[B-](F)(F)[NH+]1CC1C1CC1  97 ± 3
FCC(NB(F)F)C1CC1  138 ± 3

C/[NH+]=C/C(C)(S)[BH2-]C(=O)Cl  0
C/[NH+]=C/[C@@]1(C)[BH2-][C@@](O)(Cl)S1  65 ± 3
C/N=C/C(C)(S)[BH2-]C(=[OH+])Cl  138 ± 3